Isomers, calculated energies in kJ/mol (gas phase, no zero-point energy; best shapes found; from a machine-learned potential, ±2 kJ/mol)

CC(=O)C(CS)C(C)C < C/C(O)=C(/CS)C(C)C < C[C@H](O)[C@@]1(CS)C[C@H]1C
0, 40, 84

NC1=C(F)CC(Br)S1 < NC(=S)[C@]1(F)C[C@@H]1Br < N=C=C(F)CC(S)Br
0, 40, 130

CC/N=C(\S)C=S < C=N/C(=C/S)SC < CSC1=NCC1S < C=NC(C=S)SC
0, 34, 37, 58

C=C(C)C#CC(C)OCO < C=C(C)C#CCOCOC < C=C1C/C1=C/COCOC
0, 68, 130